Computed reactions and their energies (electronic energies, gas phase; products apart; closed-shell steps only; from a machine-learned potential, ±0.6 kcal/mol)

product, reaction energy (kcal/mol)

NC/C=C1\SNN=C1Cl
N=N/C(Cl)=C1/CCNS1	+7.7
[NH3+]C/[C-]=C1\SNN=C1Cl	+63.1  ([1,3] hydrogen shift)
ClC1=NNS[C@@H]1[C@H]1CN1	+19.1
NCCc1snnc1Cl	-20.2  ([1,5] hydrogen shift)

* * *

CO[C@@H](O)[C@@](C)(O)[C@@H](C)O
CO.C[C@@H](O)[C@](C)(O)C=O	+13.0  (loss of methanol)

* * *

C=N[C@@]1(Br)OC[C@@H](C)O1
CC1CO/C(=N\CBr)O1	-11.5  ([1,3] shift of a group)
C=NC(=O)OCC(C)Br	-15.0
CC1COCN=C(Br)O1	+1.9  ([1,3] shift of a group)
C=CCOC(O)(Br)N=C	+13.8

* * *

CCCSC(O)O
CCCS.O=CO	-2.1  (loss of formic acid)
CCCSC=O.O	-0.6  (loss of water)
C=CC.OC(O)S	+22.8  (loss of propene)
CCCO.OC=S	+15.3
CCC[S+](O)[CH-]O	+50.5  ([1,2] shift of a group)

* * *

C[C@@]1(C(N)=O)C(=C=N)C[C@@H]1N
C/C(C(=C=N)CC=N)=C(\N)O	+10.4
C[C@@]1(C(=N)O)C(=C=N)C[C@@H]1N	+14.6  ([1,3] hydrogen shift)
C[C@@]12C(=O)NC(N)=C1C[C@@H]2N	-6.3
C[C@@]12C(=C[C@@H]1N)C(=N)O[C@@H]2N	+16.5
C=C(C(N)=O)C(N)CC=C=N	-1.3
CC(C(N)=O)C(=C=N)CC=N	-4.5
C[C@H]1C(=C=N)C[C@@H]1N.N=C=O	+20.1  (loss of isocyanic acid)
CC(=C=N)C(C)(C=N)C(N)=O	-6.9

* * *

C=C(C=C=C=N)C(C)(N)Cl
C=C(C=C=C=N)C(C)=N.Cl	+14.7  (loss of hydrogen chloride)
C[C@](N)(Cl)[C@]1(C)C=C1C#N	-7.2